Reactions found by calculation (electronic energies, gas phase; relative to the pair in contact; products in contact; closed-shell steps only; machine-learned potential)

N#C/C=C\c1ccc(F)c[cH:1]1.O=[N+]=[O:2] → N#C/C=C\C1=C[CH+]C(F)=C[CH:1]1[O:2]N=O (addition): formed C1-O2; reaction energy -8.6 ± 2.2 kcal/mol; Ea = 8.4 ± 2.2 kcal/mol

FC(F)(F)O/C=C\C#[N:1].O=[N+:3]=[O:2] → FC(F)(F)/[O+]=C/C=C=[N:1][O-:2].[O+]#[N:3] (substitution at oxygen): broken O2-N3; formed N1-O2; reaction energy 8.0 ± 0.8 kcal/mol; Ea = 34.8 ± 0.8 kcal/mol

FC(F)(F)O/C=[CH:1]\C#[N:2].O=[N+:4]=[O:3] → O=[N+:4]([N:2]=C=[C:1]=COC(F)(F)F)[OH:3] (addition): broken C1-H5; formed N2-N4, H5-O3; reaction energy 32.2 ± 0.8 kcal/mol; Ea = 63.9 ± 0.8 kcal/mol

FC(F)(F)O/C=[CH:1]\C#[N:2].O=[N+:3]=O → O=[N+:3]([O-])[NH:2]C#[C:1]/C=[O+]/C(F)(F)F (addition): broken C1-H4; formed N2-H4, N2-N3; reaction energy 25.8 ± 0.8 kcal/mol; Ea = 113.0 ± 0.8 kcal/mol

O=[N+:3]=[O:4].OCC/C=[CH:1]\C#[N:2] → O=[N+:3]([N:2]=C=[C:1]=CCCO)[OH:4] (addition): broken C1-H5; formed N2-N3, H5-O4; reaction energy 26.3 ± 0.7 kcal/mol; Ea = 59.0 ± 0.7 kcal/mol

N#C/[CH:1]=C/[CH:2]=O.O=[N+:3]=[O:4] → N#C[CH:1](C=[C:2]=O)[N+:3](=O)[OH:4] (addition): broken C2-H5; formed C1-N3, H5-O4; reaction energy -7.3 ± 0.7 kcal/mol; Ea = 50.9 ± 0.7 kcal/mol

O=C/C=[CH:1]/C#[N:2].O=[N+:3]=[O:4] → O=CC=[C:1]=C=[N:2][N+:3](=O)[OH:4] (addition): broken C1-H5; formed N2-N3, H5-O4; reaction energy 37.0 ± 0.6 kcal/mol; Ea = 66.2 ± 0.6 kcal/mol